Calculated reaction energies (gas phase, no zero-point energy; products apart; ±0.8 kcal/mol)

CSC1=C(C)O[C@@H](C)[C@@]1(O)S
  CSC1=C(C)OC(C)C1=O.S   energy change +2 kcal/mol  (loss of hydrogen sulfide)
  CSC1=C(C)OC(C)C1=S.O   energy change 0 kcal/mol  (loss of water)
  CSc1c(C)oc(C)c1S.O   energy change -2 kcal/mol  (loss of water)
  C=CC(O)(S)/C(SC)=C(/C)O   energy change +16 kcal/mol
  C=C[C@@](O)(S)[C@H](SC)C(C)=O   energy change +10 kcal/mol